Computed reactions, easiest found (gas phase, electronic energies; reactants and products apart; closed-shell steps only)

C=C(C)C(O)(NC)NN

| product | barrier (eV) | reaction energy (eV) |
|---|---|---|
| C=C(C)[C-](NC)[NH+]=N.O | 1.40 ± 0.03 | 1.02 ± 0.03 |
| C=C(C)/C(=N\C)NN.O | 1.62 ± 0.03 | 0.22 ± 0.03 |
| C=C(C)/C(=N\N)NC.O | 1.69 ± 0.03 | 0.13 ± 0.03 |
| C=C(C)/C(=N/C)NN.O | 1.88 ± 0.03 | 0.45 ± 0.03 |
| C=C(C)C(O)([N-]N)[NH2+]C | 2.28 ± 0.03 | 1.95 ± 0.03 |

---

C=C=C=O.OCC(Cl)SO

| product | barrier (eV) | reaction energy (eV) |
|---|---|---|
| C=C=C(O)OCC(Cl)SO | 1.64 ± 0.03 | -0.43 ± 0.03 |
| O=C=CCOSC(Cl)CO | 1.73 ± 0.03 | -1.28 ± 0.03 |
| O=C=CCC(Cl)(CO)SO | 2.92 ± 0.03 | -1.86 ± 0.03 |

---

C=C(C#CC1=CN1)OC

| product | barrier (eV) | reaction energy (eV) |
|---|---|---|
| COC1=CCC(=N)C#C1 | 2.37 ± 0.03 | -1.62 ± 0.03 |
| C=C=C=CC1=CN1.C=O | 2.41 ± 0.03 | 0.82 ± 0.03 |
| COC1=C=C=C2NC2C1 | 2.64 ± 0.03 | 0.79 ± 0.03 |
| C=C(C=C=C1C=N1)OC | 2.79 ± 0.03 | -0.97 ± 0.03 |

---

C=CC(=C=C(Cl)C(C)C)CC

| product | barrier (eV) | reaction energy (eV) |
|---|---|---|
| C=CC(=C=C=C(C)C)CC.Cl | 2.40 ± 0.04 | 0.93 ± 0.03 |
| C=C/C(=C\C(Cl)=C(C)C)CC | 2.86 ± 0.03 | -0.58 ± 0.03 |
| C/C=C1/C(=C(/Cl)C(C)C)C1C | 3.22 ± 0.09 | 0.50 ± 0.03 |